Calculated reaction energies (gas phase, electronic energies; products apart; closed-shell steps only)

reaction, reaction energy (kcal/mol)
COC/C=C/c1cccc(S(C)(=O)=O)c1>>C=CCc1cccc(S(C)(=O)=O)c1.C=O  12.5 ± 1.1
N#CCc1cccc(/C=C\CN)c1>>N#CCC1=CC=CC2(C=CCN2)C1  21.0 ± 0.9
N#CCc1cccc(/C=C\CN)c1>>N#CCC1=CC=C[C@@H]2C=CCN[C@@H]12  19.6 ± 0.9
CP(C)/C=C/c1cccc(CCl)c1>>CP(C)[C@@H]1C=C2C=C(CCl)C=C[C@H]21  44.1 ± 0.9
N#CC/C=C/c1ccccc1>>C1=CC(c2ccccc2)N=C1  4.2 ± 0.8
C=Cc1cccc(O)c1>>C=CC1=CC(=O)CC=C1  16.8 ± 0.4
C=Cc1cccc(O)c1>>C=CC1=CC(=O)C=CC1  14.4 ± 0.4
C=Cc1cccc(CO)c1>>C=Cc1ccccc1.C=O  19.5 ± 0.4